FC(F)(F)c1ccc([SiH2]Cl)cc1 with 12 partners: lowest calculated barriers found (electronic energies, gas phase; reactants and products apart; ±1.1 kcal/mol)

| partner | products | barrier (kcal/mol) | reaction energy (kcal/mol) |
|---|---|---|---|
| phosphaethene | FC(F)(F)C1=C[C@@H]2CP[C@H]1C=C2[SiH2]Cl | 16 | -13 |
| formonitrile oxide | FC(F)(F)[C@@]12C=CC([SiH2]Cl)=C[C@@H]1C=NO2 | 22 | -13 |
| nitrone | CN1C[C@@H]2C(C(F)(F)F)=CC=C([SiH2]Cl)[C@@H]2O1 | 23 | -1 |
| hydroxylamine | NO[SiH](Cl)c1ccc(C(F)(F)F)cc1.[H][H] | 24 | -20 |
| boron trifluoride | FBF.F[SiH](Cl)c1ccc(C(F)(F)F)cc1 | 25 | -3 |
| dimethylamine | CN(C)[SiH](Cl)c1ccc(C(F)(F)F)cc1.[H][H] | 29 | -15 |
| hydrogen bromide | FC(F)(F)c1ccc([SiH](Cl)Br)cc1.[H][H] | 32 | -20 |
| isoprene | C=C[C@@]1(C)C[C@@H]2C=C([SiH2]Cl)[C@H]1C=C2C(F)(F)F | 33 | 1 |
| hydroxyborane | OB[C@@H]1C=C(C(F)(F)F)C=C[C@H]1[SiH2]Cl | 37 | 2 |
| borane | B[C@]1([SiH2]Cl)C=C[C@@H](C(F)(F)F)C=C1 | 39 | -6 |
| dimethylborane | CB(C)[C@]1([SiH2]Cl)C=C[C@@H](C(F)(F)F)C=C1 | 44 | -6 |
| 1-methoxybutadiene | COC/C=C/C[SiH](Cl)c1ccc(C(F)(F)F)cc1 | 53 | -27 |